Computed reactions, easiest found (electronic energies, gas phase; relative to separate molecules; products apart, ions in contact; closed-shell steps only; ±0.6 kcal/mol)

reaction, barrier, reaction energy (kcal/mol)
C/C=C/C=C=S.NCC(O)CCl>>C[C@@H](CC=C=S)O[C@H](CN)CCl,57,-10
C/C=C/C=C=S.NCC(O)CCl>>CC[C@@H](C=C=S)[C@H](Cl)[C@H](O)CN,92,-18
CCC(Cl)(Br)C(C)(C)N>>C/C=C(\Br)C(C)(C)N.Cl,49,16
CCC(Cl)(Br)C(C)(C)N>>C/C=C(\Cl)C(C)(C)[NH3+].[Br-],52,5
CCC(Cl)(Br)C(C)(C)N>>CC[C@@](C)(Cl)[C@](C)(N)Br,55,-5
CCC(Cl)(Br)C(C)(C)N>>CC[C@@](C)(Br)[C@@](C)(N)Cl,63,-6
CCC(Cl)(Br)C(C)(C)N>>CC(C)(N)C(C)(Cl)CBr,68,-1
CCC(Cl)(Br)C(C)(C)N>>CC(C)(N)C(C)(Br)CCl,70,0